Easiest reactions found, calculated (gas phase, electronic energies; reactants and products apart; closed-shell steps only; machine-learned potential)

CC(=N)C(C)=N.O=NPC=S

| product | reaction energy (eV) | barrier (eV) | kind |
|---|---|---|---|
| CC(=N)C(C)(N)S/C=P/N=O | -1.06 ± 0.09 | 0.32 ± 0.09 | addition |
| CC(=N)/C(C)=[NH+]/C([S-])PN=O | -0.16 ± 0.09 | 0.33 ± 0.09 | addition |
| C=C(NSCPN=O)C(C)=N | -0.31 ± 0.09 | 1.26 ± 0.09 | addition |


CC1=C(CO)CCO1

| product | reaction energy (eV) | barrier (eV) | kind |
|---|---|---|---|
| CC(=O)C1(CO)CC1 | 0.07 ± 0.01 | 2.55 ± 0.01 | [1,3] shift of a group |
| C=O.CC1=CCCO1 | 0.90 ± 0.01 | 2.98 ± 0.02 | loss of formaldehyde |
| C/C=C(/CO)C(C)=O | -0.01 ± 0.01 | 3.00 ± 0.01 |  |
| C=C=C(CO)CCO | 1.20 ± 0.02 | 3.70 ± 0.01 |  |
| CC1=C(CO)[CH-]C[OH+]1 | 3.43 ± 0.01 | 3.78 ± 0.02 | hydrogen shift |


C=CC/C=C/Cl.N=C1CN1O

| product | reaction energy (eV) | barrier (eV) | kind |
|---|---|---|---|
| ON1CC1NC/C=C\C=C\Cl | -1.20 ± 0.03 | 1.55 ± 0.03 | addition |


Cl[C@@]1(Br)[C@H]2C[C@]21Br

| product | reaction energy (eV) | barrier (eV) | kind |
|---|---|---|---|
| C=C/C(Br)=C(/Cl)Br | -1.10 ± 0.02 | 1.88 ± 0.02 |  |
| C=C(Br)/C=C(\Cl)Br | -1.05 ± 0.02 | 1.99 ± 0.03 |  |
| ClC1CC(Br)=C1Br | -1.06 ± 0.02 | 2.01 ± 0.02 |  |


C#CC(C)=C=C=C(C)C(C)O

| product | reaction energy (eV) | barrier (eV) | kind |
|---|---|---|---|
| C#C/C(C)=C\C#CC.CC=O | 0.20 ± 0.02 | 1.74 ± 0.02 | loss of acetaldehyde |
| C#CC(C)=C=C=CC.CC=O | 0.71 ± 0.02 | 3.65 ± 0.02 | loss of acetaldehyde |


C=C(C)/C=C\Br.O=C1OC1=C=S

| product | reaction energy (eV) | barrier (eV) | kind |
|---|---|---|---|
| CC1(/C=C\Br)CC1=C=S.O=C=O | -2.68 ± 0.04 | 0.13 ± 0.04 |  |
| CC1=CC(Br)/C(=C2\OC2=O)SC1 | -2.42 ± 0.04 | 0.29 ± 0.04 | [4+2] cycloaddition |


CNC(O)(O)OCOCCl

| product | reaction energy (eV) | barrier (eV) | kind |
|---|---|---|---|
| CNC(=O)OCOCCl.O | -0.53 ± 0.03 | 1.42 ± 0.03 | loss of water |
| C/N=C(\O)OCOCCl.O | 0.56 ± 0.03 | 2.11 ± 0.03 | loss of water |


C[C@@H](C#CF)[C@H](N)Cl

| product | reaction energy (eV) | barrier (eV) | kind |
|---|---|---|---|
| CC(C#CF)C=N.Cl | 0.82 ± 0.02 | 1.29 ± 0.02 | loss of hydrogen chloride |
| C/C(C#CF)=C/N.Cl | 0.60 ± 0.02 | 1.33 ± 0.02 | loss of hydrogen chloride |
| C[C@H]1/C(=C(\F)Cl)[C@H]1N | -0.21 ± 0.02 | 1.72 ± 0.03 |  |